Lowest calculated barriers found (electronic energies, gas phase; products in contact; closed-shell steps only; machine-learned potential)

# CC(C)(C)[O+]1CC1C1=CC1

| product | barrier (kJ/mol) | reaction energy (kJ/mol) | kind |
|---|---|---|---|
| CC(C)(C)C/[O+]=C/C1=CC1 | 261 ± 9 | -78 ± 2 |  |

---

# CCC[Br+]CO

| product | barrier (kJ/mol) | reaction energy (kJ/mol) | kind |
|---|---|---|---|
| C[CH+]C.OCBr | 111 ± 2 | 60 ± 2 |  |